Loss of methanol: 6 computed examples (gas phase, no zero-point energy; products apart; closed-shell steps only; from a machine-learned potential)

(barrier, reaction energy; kJ/mol)
COCC(=O)CO → CO.O=C1COC1: 407 ± 1, 122 ± 1
CO[C@]1(PC)C[C@H]1C → C/P=C1/CC1C.CO: 248 ± 2, 94 ± 2
CO[C@H]1N[C@@H]1Cl → CO.ClC1C=N1: 262 ± 2, 109 ± 2
COCC(S)CO → CO.COCC=S: 349 ± 2, 123 ± 2
CO[C@H](C)[C@H](C=O)CCC=O → C=CC(C=O)CCC=O.CO: 304 ± 2, 86 ± 2
COC(=O)CC(=O)C(O)C(F)F → CO.O=C1CC(=O)C(C(F)F)O1: 206 ± 4, 66 ± 4